Calculated relative energies of isomers, kJ/mol (gas phase, electronic energies; best shapes found; ±3 kJ/mol)

C=C(O)C(=O)N(C)C=O  0
CN1COC=C(O)C1=O  30
CN1COCC(=O)C1=O  43
CN1CO[C@@H]2O[C@@H]2C1=O  95
C/N=C/OCC(=O)C=O  128
C=NCOCC(O)=C=O  229